Ring closure (ring of 6): 6 computed examples (gas phase, no zero-point energy; closed-shell steps only)

reaction energy in kcal/mol
C#C/C=C(\N=O)OC | COC1=NOC=C=C1 | -7 ± 2
C#C/C(SC)=C(\C=O)OC | COC1=COC=C=C1SC | 11 ± 1
C#C/N=C(/F)C(=C)C | CC1=C(F)N=C=CC1 | 10 ± 1
CO/C(C=S)=C/C#N | COC1=CSN=C=C1 | 45 ± 1
O=CC#CC=C=CO | O/C=C1\C=C=C=CO1 | 34 ± 1
C=C/N=C(\CN)ON | NO[C-]1C[NH2+]CC=N1 | 51 ± 1